Isomers by computed energy, kcal/mol (electronic energies, gas phase; best shapes found; ±0.6 kcal/mol)

CC1=CC(=N)C(F)O1 < C=C1C=C(N)C(F)O1 < Cc1cc(N)c(F)o1 < C/C(=C/C#N)OCF < C=C(C)OC(F)C#N < CC#CC(=N)C(O)F < C=C=CC(=N)C(O)F < CC(=O)/C=C1/NC1F
0.0, 1.2, 2.5, 6.3, 15.9, 24.8, 25.6, 32.4

---

CCC1=PCC1CC < CCC1=C(CC)PC1 < CC[C@@H]1P2C[C@@]12CC < C=C(CC)C(=P)CC < CCC1CPC12CC2 < CC=C=C(CC)CP
0.0, 0.2, 1.1, 4.7, 10.8, 18.7

---

C#CC(=O)C(=O)CC(=O)O < C#CC1(O)OC(=O)CC1=O < O=C1CC2(O)OC=C=C1O2
0.0, 1.3, 53.0

---

CC#CC(=O)C(=O)C=O < C=C=C=C(O)C(=O)C=O < CC1=C=C2OC(O1)C2=O
0.0, 7.8, 59.4

---

CC[C@@H]1NCO[C@H]1C < C/C=C(\CC)NCO < C=N[C@@H](CC)[C@H](C)O < C=CC(CC)NCO < CC/C=N/COCC
0.0, 6.7, 7.5, 12.3, 14.5

---

C=C/C(C)=C(/F)Br < C=C(C)/C=C(\F)Br < CC1=C(Br)C(F)C1 < CC1=CCC1(F)Br < C=C1CCC1(F)Br < C[C@@]12C[C@@H]1[C@@]2(F)Br
0.0, 1.0, 2.5, 2.6, 4.3, 22.4